Easiest reactions found, calculated (electronic energies, gas phase; reactants and products apart; closed-shell steps only; machine-learned potential)

Reactions of CNN(C)CC(C)CO
  C=NCC(C)CO.CN   Ea = 67.8 ± 0.6 kcal/mol   ΔE -5.1 ± 0.6 kcal/mol
  C=O.CCCN(C)NC   Ea = 94.8 ± 0.6 kcal/mol   ΔE +19.8 ± 0.6 kcal/mol
  CCC(O)CN(C)NC   Ea = 104.7 ± 0.7 kcal/mol   ΔE -2.7 ± 0.6 kcal/mol

---

Reactions of CC/C(O)=C/C=C/N
  CCC(=O)/C=C\CN   Ea = 30.2 ± 0.6 kcal/mol   ΔE -1.9 ± 0.6 kcal/mol
  CC[C@]1(O)C=C[C@H]1N   Ea = 48.2 ± 0.6 kcal/mol   ΔE +14.6 ± 0.6 kcal/mol
  CC=C=C/C=C/N.O   Ea = 84.5 ± 0.6 kcal/mol   ΔE +28.9 ± 0.6 kcal/mol

---

Reactions of CNC1[SiH2]N1C
  C/N=C/[SiH2]NC   Ea = 22.0 ± 0.4 kcal/mol   ΔE -28.4 ± 0.5 kcal/mol
  CN/C=[N+](/C)[SiH2-]   Ea = 29.8 ± 0.4 kcal/mol   ΔE -4.4 ± 0.5 kcal/mol
  C[NH2+]C1[SiH-]N1C   Ea = 50.2 ± 0.4 kcal/mol   ΔE +26.6 ± 0.4 kcal/mol

---

Reactions of C#COC1=CON1F.C=N/C=C/C#N
  C=C(CN=C=CC#N)OC1=CON1F   Ea = 34.5 ± 1.0 kcal/mol   ΔE -46.2 ± 1.0 kcal/mol

---

Reactions of C=C1C=NCCS1
  C=C/N=C\C(C)=S   Ea = 60.5 ± 0.5 kcal/mol   ΔE +20.0 ± 0.5 kcal/mol
  CC1=CN=CCS1   Ea = 60.5 ± 0.5 kcal/mol   ΔE -4.1 ± 0.5 kcal/mol
  C=C=CN=C.C=S   Ea = 69.9 ± 0.5 kcal/mol   ΔE +65.0 ± 0.5 kcal/mol
  C=C/N=C\C(=C)S   Ea = 73.9 ± 2.1 kcal/mol   ΔE +21.9 ± 0.5 kcal/mol
  C=C1C=NC(C)S1   Ea = 79.6 ± 0.5 kcal/mol   ΔE -7.3 ± 0.5 kcal/mol
  C=C1[C]NCCS1   Ea = 79.7 ± 0.5 kcal/mol   ΔE +33.5 ± 0.5 kcal/mol
  C1=C2CN1CCS2   Ea = 92.1 ± 0.5 kcal/mol   ΔE +75.1 ± 0.5 kcal/mol

---

Reactions of CCCC(N)(CC)C(O)O
  CCCC(N)(C=O)CC.O   Ea = 47.6 ± 0.7 kcal/mol   ΔE +12.2 ± 0.7 kcal/mol
  CC/C=C(/CC)C(O)O.N   Ea = 78.0 ± 0.7 kcal/mol   ΔE +19.3 ± 0.7 kcal/mol
  CCCC(N)CC.O=CO   Ea = 84.1 ± 0.7 kcal/mol   ΔE +4.7 ± 0.7 kcal/mol
  CCCC(=N)C(O)CC.O   Ea = 84.9 ± 0.7 kcal/mol   ΔE +11.2 ± 0.7 kcal/mol
  CCC.CCC(=N)C(O)O   Ea = 100.4 ± 0.7 kcal/mol   ΔE +16.9 ± 0.7 kcal/mol

---

Reactions of CC[SiH2]CO/C=C(/C)N
  C=[SiH]CC.CC(N)C=O   Ea = 48.9 ± 0.6 kcal/mol   ΔE +24.9 ± 0.6 kcal/mol
  CC[SiH](C)O/C=C(/C)N   Ea = 67.0 ± 0.6 kcal/mol   ΔE -49.0 ± 0.6 kcal/mol
  [CH2-]/C([NH3+])=C/OC[SiH2]CC   Ea = 78.4 ± 0.6 kcal/mol   ΔE +65.3 ± 0.6 kcal/mol

---

Reactions of CP[C@H](CO)O[C@H](C)Cl
  C=COC(CO)PC.Cl   Ea = 39.5 ± 0.6 kcal/mol   ΔE +22.6 ± 0.6 kcal/mol
  CC(O)Cl.CP/C=C/O   Ea = 64.5 ± 0.6 kcal/mol   ΔE +9.1 ± 0.6 kcal/mol
  C=C(OC(C)Cl)PC.O   Ea = 72.5 ± 0.6 kcal/mol   ΔE +8.4 ± 0.6 kcal/mol
  C=CCl.CPC(O)CO   Ea = 76.2 ± 0.6 kcal/mol   ΔE +23.1 ± 0.6 kcal/mol
  CPC[C@H](O)O[C@H](C)Cl   Ea = 81.5 ± 0.7 kcal/mol   ΔE -10.3 ± 0.6 kcal/mol

---

Reactions of CNN(CCO)/C(C)=N/C=O
  C/C(=N\CCO)NC=O.C=N   Ea = 53.0 ± 0.8 kcal/mol   ΔE +0.5 ± 0.8 kcal/mol
  C/C(=N/CCO)NC=O.C=N   Ea = 56.6 ± 0.8 kcal/mol   ΔE -1.4 ± 0.8 kcal/mol

---

Reactions of CCONC#N.Cc1cccp1C
  CCON=C=NC1(C)CC=CP1C   Ea = 34.6 ± 1.0 kcal/mol   ΔE -5.0 ± 0.9 kcal/mol
  C=C1C(/N=C/NOCC)C=CP1C   Ea = 42.7 ± 0.9 kcal/mol   ΔE -5.0 ± 0.9 kcal/mol
  CCON(C#N)C1CC=C(C)P1C   Ea = 65.0 ± 1.0 kcal/mol   ΔE -14.8 ± 0.9 kcal/mol

---

Reactions of O=C(Br)OC1C=C(O)C1
  O=C(Br)OC1(O)C=CC1   Ea = 28.6 ± 0.6 kcal/mol   ΔE +0.4 ± 0.6 kcal/mol
  C=C(O)/C=C/OC(=O)Br   Ea = 33.5 ± 0.6 kcal/mol   ΔE -5.5 ± 0.6 kcal/mol
  O=C(O)Br.O=C1C=CC1   Ea = 39.3 ± 0.6 kcal/mol   ΔE +7.2 ± 0.6 kcal/mol
  O=C(O)Br.OC1=CC=C1   Ea = 54.0 ± 0.6 kcal/mol   ΔE +55.9 ± 0.6 kcal/mol
  CC(C=C=O)OC(=O)Br   Ea = 75.4 ± 0.7 kcal/mol   ΔE -12.2 ± 0.6 kcal/mol

---

Reactions of CNSC(=O)C(=O)F
  C=N.O=C(F)C(O)=S   Ea = 50.1 ± 0.6 kcal/mol   ΔE +16.0 ± 0.6 kcal/mol
  CNSC(=O)F.[C-]#[O+]   Ea = 59.7 ± 0.7 kcal/mol   ΔE +0.9 ± 0.6 kcal/mol
  F.O=C1CNSC1=O   Ea = 75.7 ± 0.6 kcal/mol   ΔE +9.3 ± 0.6 kcal/mol
  O=C1SNCC1(O)F   Ea = 87.4 ± 0.6 kcal/mol   ΔE -7.1 ± 0.6 kcal/mol
  O/C(F)=C1\OCNS1   Ea = 91.4 ± 0.7 kcal/mol   ΔE +25.3 ± 0.6 kcal/mol